Calculated reactions (gas phase, no zero-point energy; products apart; machine-learned potential, ±0.6 kcal/mol)

reactant: C=C(C)[C:2]1(N=[CH2:1])C[O:3]1
product: C=C(C)[C:2]1=N[CH2:1][O:3]C1
bonds: broken C2–O3; formed C1–O3
barrier: 38.3 kcal/mol
reaction energy: -29.1 kcal/mol

reactant: C=N[C:1]1(C(=C)C)[CH2:2][O:3]1
product: C=N[C:1]C(=C)C.[CH2:2]=[O:3]
bonds: broken C1–C2, C1–O3
barrier: 41.1 kcal/mol
reaction energy: 36.5 kcal/mol

reactant: C=C(C)[C:2]1(N=[CH2:1])[CH2:3][O:4]1
product: C=C(C)/[C:2](=N/[CH3:1])[CH:3]=[O:4]
bonds: broken C2–O4, C3–H5; formed C1–H5
barrier: 47.1 kcal/mol
reaction energy: -16.1 kcal/mol

reactant: CC([C:3]1([N:2]=[CH2:1])CO1)=[CH2:4]
product: CC(=[C:3]1CO1)[CH3:4].[CH:1]#[N:2]
bonds: broken C1–H5, N2–C3; formed C4–H5
barrier: 54.5 kcal/mol
reaction energy: 13.5 kcal/mol

reactant: C=[C:3]([C:2]1(N=[CH2:1])CO1)[CH3:4]
product: C1O/[C:2]1=N/[CH3:1].C=[C:3]=[CH2:4]
bonds: broken C2–C3, C4–H5; formed C1–H5
barrier: 75.6 kcal/mol
reaction energy: 44.0 kcal/mol